Substituent effects on [R]c1ccc[nH]1 with hydrogen cyanide ([4+2] cycloaddition), calculated (electronic energies, gas phase; relative to separate molecules; lowest routes found; machine-learned potential, ±0.7 kcal/mol)

R = 2-hydroxyethyl: C#N.OCCc1ccc[nH]1 → OCC[C@@]12C=C[C@@H](N=C1)N2

barrier, kcal/mol
C#N.Fc1ccc[nH]1 → F[C@@]12C=C[C@@H](N=C1)N2: 32.4
C#N.C=CCc1ccc[nH]1 → C=CC[C@@]12C=C[C@@H](N=C1)N2: 36.0
C#N.FC(F)(F)c1ccc[nH]1 → FC(F)(F)[C@@]12C=C[C@@H](N=C1)N2: 36.3
C#N.c1cc[nH]c1 → C1=C[C@@H]2N=C[C@H]1N2: 36.8
C#N.Sc1ccc[nH]1 → S[C@@]12C=C[C@@H](N=C1)N2: 36.9
C#N.OCCc1ccc[nH]1 → OCC[C@@]12C=C[C@@H](N=C1)N2: 37.9
C#N.C=C(C)c1ccc[nH]1 → C=C(C)[C@@]12C=C[C@@H](N=C1)N2: 38.6
C#N.CP(C)c1ccc[nH]1 → CP(C)[C@@]12C=C[C@@H](N=C1)N2: 39.1
C#Cc1ccc[nH]1.C#N → C#C[C@@]12C=C[C@@H](N=C1)N2: 39.1
C#N.[SiH3]c1ccc[nH]1 → [SiH3][C@@]12C=C[C@@H](N=C1)N2: 39.4
C#N.CS(=O)(=O)c1ccc[nH]1 → CS(=O)(=O)[C@@]12C=C[C@@H](N=C1)N2: 41.6
C#N.O=Cc1ccc[nH]1 → O=C[C@@]12C=C[C@@H](N=C1)N2: 43.5